Easiest reactions found, calculated (gas phase, no zero-point energy; reactants and products apart; closed-shell steps only)

Reactions of CN1N[C@H]2O[C@@]2(Cl)C1=S
1. CN1NC(Cl)C(=O)C1=S; barrier 18 ± 1 kcal/mol; energy change -20 ± 1 kcal/mol
2. CN1NC=C(Cl)OC1=S; barrier 37 ± 1 kcal/mol; energy change -4 ± 1 kcal/mol
3. CN1NC(=O)C(Cl)C1=S; barrier 50 ± 2 kcal/mol; energy change -31 ± 1 kcal/mol
4. CN1N=CC(O)(Cl)C1=S; barrier 55 ± 1 kcal/mol; energy change -28 ± 1 kcal/mol
5. C=NC(=S)[C@]1(Cl)O[C@@H]1N; barrier 84 ± 1 kcal/mol; energy change -4 ± 1 kcal/mol
6. CN1N2[C@H]3O[C@@]3(Cl)[C@]12S; barrier 92 ± 1 kcal/mol; energy change 49 ± 1 kcal/mol


Reactions of S=C=S.c1ccoc1
1. S=C1S[C@H]2C=C[C@@H]1O2; barrier 29 ± 1 kcal/mol; energy change 14 ± 1 kcal/mol
2. S=C1S[C@H]2C=CO[C@@H]12; barrier 44 ± 1 kcal/mol; energy change 15 ± 1 kcal/mol
3. S=C1S[C@H]2OC=C[C@@H]12; barrier 49 ± 1 kcal/mol; energy change 12 ± 1 kcal/mol
4. S=C(S)c1ccco1; barrier 54 ± 1 kcal/mol; energy change -1 ± 1 kcal/mol
5. S=C(S)c1ccoc1; barrier 60 ± 1 kcal/mol; energy change 0 ± 1 kcal/mol
6. O=CC1C=CSC1=S; barrier 75 ± 1 kcal/mol; energy change 2 ± 1 kcal/mol


Reactions of C=C(F)OC=S.CO/C=C(/C)S
1. CO[C@H](C(C)=S)[C@](C)(F)OC=S; barrier 27 ± 1 kcal/mol; energy change -29 ± 1 kcal/mol
2. C=C(F)OCSC(OC)C(=C)S; barrier 27 ± 1 kcal/mol; energy change -9 ± 1 kcal/mol
3. CO[C@H](C(C)=S)[C@@](C)(F)OC=S; barrier 29 ± 1 kcal/mol; energy change -29 ± 1 kcal/mol
4. C=C(F)OC(S)S/C(C)=C\OC; barrier 29 ± 1 kcal/mol; energy change -13 ± 1 kcal/mol
5. CO[C@H](C[C@@H](F)OC=S)C(C)=S; barrier 33 ± 1 kcal/mol; energy change -30 ± 1 kcal/mol
6. C=C(S)[C@H](OC)[C@](C)(F)OC=S; barrier 39 ± 1 kcal/mol; energy change -27 ± 1 kcal/mol
7. C=C(S)[C@H](C[C@H](F)OC=S)OC; barrier 40 ± 1 kcal/mol; energy change -26 ± 1 kcal/mol
8. C=C(OC=S)[C@H](OC)[C@@](C)(F)S; barrier 50 ± 1 kcal/mol; energy change -21 ± 1 kcal/mol


Reactions of CCC(O)(CCN)N=O
1. C=C.NCC/C(O)=N\O; barrier 46 ± 1 kcal/mol; energy change 8 ± 1 kcal/mol
2. CC[C@]1(O)[C@@H](CN)N1O; barrier 59 ± 1 kcal/mol; energy change 5 ± 1 kcal/mol
3. C=CC(O)(CC)N=O.N; barrier 64 ± 1 kcal/mol; energy change 15 ± 1 kcal/mol
4. CC/C(=C\CN)N=O.O; barrier 74 ± 1 kcal/mol; energy change 15 ± 1 kcal/mol
5. CC/C(=C/CN)N=O.O; barrier 76 ± 1 kcal/mol; energy change 16 ± 1 kcal/mol
6. C/C=C(/CCN)N=O.O; barrier 77 ± 1 kcal/mol; energy change 14 ± 1 kcal/mol
7. CCC(=O)CCN.N=O; barrier 86 ± 2 kcal/mol; energy change 18 ± 2 kcal/mol
8. CCC(=O)N=O.CCN; barrier 94 ± 1 kcal/mol; energy change 19 ± 2 kcal/mol
9. CC.NCCC(=O)N=O; barrier 94 ± 1 kcal/mol; energy change 18 ± 2 kcal/mol


Reactions of CCC#CC1(S)CNN1
1. CCC#CC(=S)CNN; barrier 27 ± 1 kcal/mol; energy change -15 ± 1 kcal/mol
2. C=C(S)C#CCC.N=N; barrier 48 ± 2 kcal/mol; energy change 7 ± 1 kcal/mol
3. CC/C=C1/N2NCC12S; barrier 89 ± 1 kcal/mol; energy change 6 ± 1 kcal/mol


Reactions of C=C=C(C)CNN
1. CC1=[C-]C[NH2+]NC1; barrier 55 ± 1 kcal/mol; energy change 52 ± 1 kcal/mol
2. C=C=C(C)C=N.N; barrier 69 ± 1 kcal/mol; energy change -17 ± 1 kcal/mol


Reactions of Clc1coc(Cl)n1.O/C=C1\NCO1
1. O[C@H]1[C@@H]2O[C@@](Cl)(N=C2Cl)[C@@]12NCO2; barrier 24 ± 1 kcal/mol; energy change -23 ± 1 kcal/mol
2. O=C[C@]1([C@@H]2OC(Cl)=N[C@H]2Cl)NCO1; barrier 31 ± 1 kcal/mol; energy change -29 ± 1 kcal/mol
3. O/C(=C1\NCO1)[C@H]1O[C@H](Cl)N=C1Cl; barrier 43 ± 1 kcal/mol; energy change -21 ± 1 kcal/mol


Reactions of C/[N+](=C/C1CCC1)[B-](F)(F)F
1. C=CC/C=C\[NH+](C)[B-](F)(F)F; barrier 60 ± 2 kcal/mol; energy change 3 ± 1 kcal/mol